Partners for CO/C=C\C#N: lowest computed barriers found (gas phase, no zero-point energy; relative to separate molecules; closed-shell steps only; ±3 kJ/mol)

formonitrile oxide: CO[C@@H]1ON=C[C@@H]1C#N, barrier 52 kJ/mol, ΔE -179 kJ/mol
nitrone: CO[C@@H]1ON(C)C[C@@H]1C#N, barrier 56 kJ/mol, ΔE -131 kJ/mol
furan: CO[C@@H]1[C@H](C#N)[C@@H]2C=C[C@H]1O2, barrier 104 kJ/mol, ΔE -34 kJ/mol
isoprene: CO[C@@H]1CC=C(C)C[C@@H]1C#N, barrier 107 kJ/mol, ΔE -169 kJ/mol
phosphaethene: COC1C=C=NCP1, barrier 115 kJ/mol, ΔE 54 kJ/mol
hydrogen fluoride: COC(F)CC#N, barrier 155 kJ/mol, ΔE -69 kJ/mol
hydrogen cyanide: CO[C@@H]1N=C[C@@H]1C#N, barrier 251 kJ/mol, ΔE 19 kJ/mol